Addition, calculated barrier and reaction energy (gas phase, electronic energies; relative to separate molecules; closed-shell steps only)

barrier, reaction energy in kJ/mol
CC#CC1CO1.[SiH4] → C/C=C(\[SiH3])C1CO1: 210 ± 2, -177 ± 2
[SiH4].c1csc(C2CO2)c1 → [SiH3][C@@H]1C=C[C@@H]([C@H]2CO2)S1: 187 ± 3, -42 ± 3
N/C=C(\Cl)CN.S=C=NC1=CS1 → N/C=C(\Cl)C[NH2+]C1(N=C=S)[CH-]S1: 64 ± 4, 23 ± 4
C=C(C)C1CO1.c1c[nH]cn1 → C/C(CC1CN=CN1)=C1\CO1: 224 ± 3, 13 ± 3
BO.c1cc(C2CO2)ccn1 → BO[C@@]1([C@H]2CO2)C=CN=CC1: 269 ± 3, 80 ± 3
C/C(C=O)=C/O.N#CCC(CF)C1=NS1 → C/C(=C/O)[C@@H](O)N=C=C[C@H](CF)C1=NS1: 181 ± 4, 91 ± 4
C1=CCC=C1.N#CC1CO1 → N=C(C1C=CC=C1)C1CO1: 139 ± 3, -54 ± 3
C=C/C=C\OC.OCCC1CO1 → C/C=C\[C@@H](OC)[C@@H]1O[C@@H]1CCO: 254 ± 2, -80 ± 2
C=CC(=C)OC.CC(=O)C1CO1 → C=CC(C)(OC)O/C(C)=C1\CO1: 210 ± 2, 49 ± 2
C1=CCC=C1.ClCC1CO1 → ClC[C@@H]1O[C@H]1[C@H]1C=CCC1: 217 ± 3, -98 ± 3
C=C(C)C1CO1.C=COC → COC(C)C/C(C)=C1\CO1: 192 ± 2, -64 ± 2
CNC.c1coc(C2CO2)c1 → CN(C)[C@@]1([C@H]2CO2)CC=CO1: 236 ± 3, -28 ± 3
Cc1ccc(C2CO2)cc1.O=[O+][O-] → Cc1ccc(C2(OOO)CO2)cc1: 90 ± 9, -210 ± 2
BO.COc1ccc(C2CO2)cc1 → COC1=CCC([C@@H]2CO2)=C[C@H]1BO: 182 ± 4, -14 ± 4
Br.COc1ccc(C2CO2)cc1 → COC1=CC[C@@](Br)([C@@H]2CO2)C=C1: 180 ± 4, 51 ± 4
C=C/C=C/OC.SC1CO1 → CO/C=C/CCSC1CO1: 243 ± 3, -84 ± 3
C=C(C)C1CO1.C=P → CPC/C(C)=C1\CO1: 99 ± 2, -93 ± 2
BrC1CO1.C=CC=C → C/C=C\C[C@@H]1O[C@H]1Br: 224 ± 2, -106 ± 2
C=C(C)C1CO1.c1ccoc1 → C=C(C)[C@@]1([C@H]2C=CCO2)CO1: 260 ± 2, -26 ± 2
C1CC1C1CO1.C=CC(=C)OC → C=C(CCC1(C2CC2)CO1)OC: 361 ± 3, -108 ± 2
CS(=O)(=O)C1CO1.[SiH4] → C[SH](=O)(O[SiH3])C1CO1: 176 ± 2, 66 ± 3
C=CCC1CO1.O=CO → O=COCCCC1CO1: 164 ± 2, -67 ± 2
C=CC(=C)OC.CP(C)C1CO1 → C/C=C(\C[C@@H]1O[C@H]1P(C)C)OC: 250 ± 4, -102 ± 4
CCP1CC1.FCC#CN=S → C[C@@H]([C@H](C#[N+][S-])CF)P1CC1: 86 ± 9, -251 ± 9
c1ccc(C2CO2)cc1.c1ccoc1 → C1=C[C@@H](c2ccoc2)C([C@H]2CO2)=CC1: 269 ± 3, 40 ± 2